Calculated reactions, lowest barriers found (gas phase, electronic energies; products apart; closed-shell steps only; machine-learned potential)

product, barrier, reaction energy (kJ/mol)

**CO/C(=C\Cl)CCNN**
C=C(CCl)OC.C=NN	185 ± 3	43 ± 3
C=[O+][C-](CCl)CCNN	263 ± 3	184 ± 3  ([1,4] hydrogen shift)
CO[C@@]1(CCl)C[C@@H]1NN	308 ± 9	23 ± 3
CC(Cl)C(=O)CCNN	331 ± 3	-109 ± 3  ([1,3] shift of a group)

**C/C(F)=C(\F)OCO**
C=O.CC(F)C(=O)F	124 ± 2	-40 ± 2  (loss of formaldehyde)
C/C(F)=C(/O)F.C=O	207 ± 2	57 ± 2  (loss of formaldehyde)
CC(F)(CO)C(=O)F	228 ± 3	-133 ± 2  ([1,3] shift of a group)
C=C=C(F)OCO.F	306 ± 2	123 ± 2  (loss of hydrogen fluoride)

**C=CC(N)(SC)C(=C)C=N**
C=C(C=N)/C(N)=C/C.C=S	151 ± 3	73 ± 3
C=CC(=N)C(=C)C=N.CS	204 ± 3	57 ± 3  (loss of methanethiol)
C=C=CNC/C=C(\N)SC	218 ± 3	66 ± 3  ([3,3] sigmatropic shift)

**FC1=C=NC=CS1**
C#C.N#CC(F)=S	148 ± 3	20 ± 2  (retro-[4+2] cycloaddition)
FC#C/N=C\C=S	150 ± 9	80 ± 2  (ring opening)
F[C@@]12C#[N+][CH-][C@@H]1S2	185 ± 9	151 ± 9  (ring closure (ring of 3))
FC1=C2N=CC2S1	240 ± 2	85 ± 2  (ring closure (ring of 4))
FC1=C=NC[C]S1	253 ± 2	181 ± 2  ([1,2] hydrogen shift)
F[S+]1C#C[N-]C=C1	259 ± 2	125 ± 2  ([1,2] shift of a group)

**CN(CS)C(=O)N1CC1**
C[NH+](C[S-])C(=O)N1CC1	169 ± 3	138 ± 3  ([1,3] hydrogen shift)
CN(C[S-])C(O)=[N+]1CC1	218 ± 3	153 ± 3  ([1,5] hydrogen shift)
CN(CS)CCN=C=O	272 ± 3	-50 ± 3
CN1[C@@H](S)[C@@]1(O)N1CC1	311 ± 3	158 ± 3

**CC[C@@H](Br)[C@@](C)(N)F**
CCC(Br)C(C)=N.F	204 ± 2	64 ± 2  (loss of hydrogen fluoride)
C.CCC(Br)C(=N)F	391 ± 9	75 ± 2  (loss of methane)
CC(=N)F.CCCBr	427 ± 2	73 ± 2

**CCOC(O)(CCN)CCF**
CCO/C(=C\CN)CCF.O	273 ± 3	87 ± 3  (loss of water)
CCO.NCC/C(O)=C/CF	280 ± 3	68 ± 3  (loss of ethanol)
CCO/C(=C\CF)CCN.O	286 ± 3	81 ± 3  (loss of water)
CCO/C(=C/CN)CCF.O	287 ± 3	68 ± 3  (loss of water)
C=C.NCCC(O)(O)CCF	317 ± 3	65 ± 3  (loss of ethylene)
CCN.CCOC(=O)CCF	342 ± 3	-11 ± 3
C=N.CCOC(C)(O)CCF	383 ± 9	88 ± 3

**C=C(C)C(/C=N/N)=C\C**
C=CC(/C=N/N)=C(C)C	169 ± 3	11 ± 3  ([1,5] hydrogen shift)
C=C(C)/C(=C\C)CN=N	296 ± 3	38 ± 3  ([1,3] hydrogen shift)